Loss of ammonia, calculated (gas phase, no zero-point energy; closed-shell steps only; from a machine-learned potential, ±0.6 kcal/mol)

barrier in kcal/mol
CC(N)N(N)O | CC(N)N=O.N | 40.2
CCCC(N)(N)NO | CCCC(=N)NO.N | 54.5
CCC(N)(N)C/C(C)=C\Cl | CCC(=N)C/C(C)=C\Cl.N | 57.1
C=C1CC1(N)C[SiH3] | C=C1C=C1C[SiH3].N | 62.9
C=C(C)CC(N)CO | C=C(C)/C=C/CO.N | 63.0
CC(C)(P)CN | CC1(C)CP1.N | 68.7
N[C@H]1CCN[C@H]1S | N.SC1C=CCN1 | 70.8
CC(C)(N)C#COC=O | C=C(C)C#COC=O.N | 73.2
CCC(CO)CCN | C=CC(CC)CO.N | 73.2
CC(=O)CC(CN)CO | C=C(CO)CC(C)=O.N | 73.8
CN1CCCC(C)(N)S1 | C=C1CCCN(C)S1.N | 74.0
CC1=C(C)C(N)CN1 | C=C1NCC=C1C.N | 79.0